Computed reactant, transition state and product (gas phase, electronic energies; ±0.03 eV)

C/C(O)=C/C1NC=C1O → C/C(O)=C/C=C(\O)C=N (ring opening)

Reactant (Å):
C 2.52 0.41 0.82
C 1.25 0.12 0.10
O 1.13 0.71 -1.14
C 0.27 -0.67 0.55
C -1.00 -0.99 -0.15
N -2.23 -0.95 0.72
C -2.75 0.07 -0.19
C -1.70 0.05 -1.01
O -1.45 0.52 -2.25
H 3.38 0.07 0.23
H 2.55 -0.10 1.78
H 2.63 1.48 0.99
H 1.87 1.31 -1.27
H 0.44 -1.16 1.51
H -0.95 -1.96 -0.64
H -2.01 -0.55 1.62
H -3.74 0.51 -0.17
H -0.49 0.67 -2.29

Transition state (Å), 1.22 eV above it:
C 2.66 0.22 0.68
C 1.26 0.14 0.18
O 0.84 1.20 -0.58
C 0.42 -0.89 0.40
C -0.95 -1.00 -0.05
N -2.73 -0.38 0.89
C -2.82 0.08 -0.43
C -1.63 -0.14 -1.01
O -1.16 0.21 -2.24
H 3.36 0.27 -0.15
H 2.90 -0.65 1.28
H 2.79 1.11 1.29
H 1.52 1.88 -0.57
H 0.82 -1.70 0.99
H -1.41 -1.97 0.12
H -2.06 0.19 1.39
H -3.78 0.34 -0.87
H -0.31 0.63 -2.10

Product (Å), at -1.08 eV:
C 2.99 0.04 0.05
C 1.50 0.19 0.01
O 1.05 1.38 -0.52
C 0.62 -0.72 0.45
C -0.83 -0.67 0.45
N -3.84 -0.47 0.71
C -3.14 -0.20 -0.32
C -1.67 -0.07 -0.42
O -1.32 0.63 -1.52
H 3.41 0.08 -0.96
H 3.26 -0.91 0.50
H 3.44 0.84 0.64
H 1.80 1.92 -0.79
H 1.07 -1.59 0.90
H -1.31 -1.27 1.21
H -3.24 -0.57 1.53
H -3.66 -0.02 -1.26
H -0.41 0.94 -1.43

Bond lengths, start to saddle to product (Å; atoms in order): C5-N6 1.51, 2.11, 3.03


C=C(Cl)C(C)(CCO)C(=S)Br → C=C(Cl)[C@]1(C)CCO[C@@]1(S)Br

Reactant (Å):
C 0.04 -1.47 1.74
C -0.04 -1.38 0.42
Cl 0.70 -2.66 -0.52
C -0.54 -0.21 -0.42
C -1.23 -0.69 -1.71
C 0.70 0.62 -0.82
C 1.60 1.05 0.32
O 0.82 1.72 1.30
C -1.65 0.58 0.29
S -2.75 0.02 1.31
Br -1.88 2.37 -0.38
H 0.50 -2.33 2.21
H -0.36 -0.70 2.37
H -0.51 -1.20 -2.35
H -2.04 -1.37 -1.48
H -1.62 0.17 -2.25
H 0.37 1.50 -1.38
H 1.29 0.00 -1.50
H 2.39 1.70 -0.07
H 2.08 0.17 0.77
H 1.38 1.92 2.05

Transition state (Å), 1.38 eV above it:
C -0.13 -1.97 1.41
C 0.14 -1.43 0.22
Cl 1.17 -2.40 -0.83
C -0.31 -0.13 -0.46
C -1.23 -0.50 -1.62
C 0.97 0.63 -0.88
C 1.50 1.16 0.43
O 0.28 1.58 1.12
C -0.94 0.94 0.49
S -1.84 0.65 1.99
Br -1.77 2.38 -0.59
H 0.29 -2.94 1.65
H -0.77 -1.47 2.11
H -0.81 -1.33 -2.17
H -2.20 -0.80 -1.23
H -1.37 0.34 -2.29
H 0.69 1.46 -1.54
H 1.69 -0.00 -1.39
H 2.13 2.04 0.35
H 1.98 0.39 1.03
H -0.18 1.22 2.11

Product (Å), at -0.51 eV:
C 0.60 -1.46 1.60
C 0.20 -1.39 0.33
Cl 0.38 -2.85 -0.62
C -0.28 -0.17 -0.46
C -1.23 -0.55 -1.58
C 0.98 0.58 -0.94
C 1.36 1.43 0.28
O 0.24 1.39 1.19
C -0.85 0.89 0.51
S -2.22 0.47 1.59
Br -1.66 2.43 -0.54
H 0.98 -2.39 2.00
H 0.57 -0.59 2.23
H -0.75 -1.23 -2.28
H -2.12 -1.04 -1.18
H -1.54 0.34 -2.13
H 0.72 1.21 -1.78
H 1.77 -0.10 -1.23
H 1.56 2.47 0.02
H 2.21 1.02 0.83
H -1.67 -0.65 2.09

Changing bonds at start, saddle and product (Å; atoms numbered as listed): O8-H21 0.96, 1.15, 2.93; O8-C9 2.90, 1.51, 1.37; S10-H21 4.60, 1.76, 1.34


Br[C@@H]1[C@@H]2CS[C@H]12 → BrC1C=CCS1

Reactant (Å):
Br 1.71 -0.05 -1.93
C 0.08 0.52 -1.11
C -0.12 0.58 0.37
C 0.64 -0.47 1.16
S -0.19 -1.85 0.26
C -0.92 -0.40 -0.50
H -0.34 1.35 -1.65
H -0.48 1.49 0.82
H 1.72 -0.45 1.06
H 0.35 -0.48 2.21
H -1.96 -0.36 -0.78

Transition state (Å), 0.78 eV above it:
Br -0.23 -2.40 -1.05
C -0.80 -0.44 -0.60
C 0.25 0.54 -0.62
C 1.26 0.38 0.45
S 0.27 -0.22 1.85
C -1.09 -0.18 0.79
H -1.63 -0.28 -1.28
H 0.37 1.25 -1.42
H 2.04 -0.34 0.17
H 1.71 1.32 0.76
H -2.09 -0.10 1.20

Product (Å), at -1.28 eV:
Br -0.82 -2.76 -0.13
C -0.82 0.03 -0.64
C 0.29 0.76 -0.70
C 1.25 0.60 0.43
S 0.39 -0.44 1.65
C -0.93 -0.88 0.53
H -1.59 0.01 -1.41
H 0.52 1.42 -1.52
H 2.17 0.12 0.10
H 1.50 1.55 0.90
H -1.89 -0.87 1.04

Bond lengths, start to saddle to product (Å; atoms in order): Br1-C2 1.91, 2.09, 2.84; C3-C6 1.54, 2.07, 2.39; Br1-C6 3.01, 3.01, 1.99